Calculated relative energies of isomers, kJ/mol (electronic energies, gas phase; best shapes found; machine-learned potential, ±2 kJ/mol)

CP1SCCC1C=O  0
CP1O[C@@H]2SCC[C@@H]21  30
CP1OCCC1C=S  50
C=P[C@H]1CCS[C@H]1O  113
C/P=C\CCSC=O  117
CP12=C(CCS)C1O2  119

---

[BH2-]1[SH+]C12COCCO2  0
[SH2+][BH2-]C1=COCCO1  40
C=COC1(CO)[BH2-][SH+]1  49
COCCOC1=[S+][BH2-]1  56
OCCOCC1=[S+][BH2-]1  72
[BH2-]1SC12COCC[OH+]2  105

---

C=C(P)/C(=N\O)C(C)=O  0
C=C(P)/C(=N\O)C1CO1  121
C=C(P)/C(=[NH+]\[O-])C1CO1  148
C/C(P)=C(\N=O)C1CO1  174

---

C/C=C/CSS  0
C[C@H]1S[C@@H]1CS  0
C[C@@H](S)[C@H]1CS1  5
CC1(S)CCS1  6
C/C(S)=C\CS  17
C=C(S)C(C)S  19
CC(S)/C=C/S  21

---

NC1(/C=C/F)CS1  0
NC1=C(CF)SC1  2
NC1(/C=C\F)CS1  3
NC(=C=CF)CS  62

---

CC1=CNSCC1Cl  0
CC1=CCSNC1Cl  11
C[C@@H](C=N)[C@@H](Cl)C=S  40